Calculated reactions, lowest barriers found (gas phase, electronic energies; relative to the pair in contact; products in contact; ±2 kJ/mol)

reaction, barrier, reaction energy (kJ/mol)
O=CCC(=O)Cl.[Cl-]>>Cl.O=C(Cl)/C=C/[O-]  19  12
O=CCC(=O)Cl.[Cl-]>>O=C1CC(Cl)O1.[Cl-]  102  8
O=CCC(=O)Cl.[Cl-]>>C=C([O-])Cl.O=CCl  124  106
O=CCC(=O)Cl.[Cl-]>>CC(=O)Cl.[C-]#[O+].[Cl-]  133  7
CC(=O)CCC(=O)Cl.[C-]#N>>CC(=O)CCC(=O)C#N.[Cl-]  29  -57
CC(=O)CCC(=O)Cl.[C-]#N>>C#N.CC(=O)C/C=C(\[O-])Cl  49  18
CC(=O)CCC(=O)Cl.[C-]#N>>C#N.C=C([O-])CCC(=O)Cl  78  21
O=C(Cl)CBr.[C-]#N>>N#CCC(=O)Cl.[Br-]  16  -174
O=C(Cl)CBr.[C-]#N>>C#N.[O-]/C(Cl)=C/Br  27  -10